Computed reactions, easiest found (gas phase, no zero-point energy; products apart; closed-shell steps only; machine-learned potential)

N#CCC(O)C#N
1. C=C=N.N#CC=O; activation energy 52.2 ± 0.5 kcal/mol   reaction energy +44.7 ± 0.5 kcal/mol
2. N#C/C=C/C#N.O; activation energy 66.9 ± 0.5 kcal/mol   reaction energy +10.2 ± 0.5 kcal/mol  (loss of water)
3. N#CCC=O.[C-]#[NH+]; activation energy 84.1 ± 0.5 kcal/mol   reaction energy +32.1 ± 0.5 kcal/mol
4. N#CC(O)C=C=N; activation energy 93.3 ± 0.5 kcal/mol   reaction energy +26.0 ± 0.5 kcal/mol
5. CC#N.N#CC=O; activation energy 99.2 ± 0.5 kcal/mol   reaction energy +16.8 ± 0.5 kcal/mol
CC(O)(Cl)C#N
1. CC(=O)C#N.Cl; activation energy 40.2 ± 0.4 kcal/mol   reaction energy +7.7 ± 0.4 kcal/mol  (loss of hydrogen chloride)
2. C=C(O)C#N.Cl; activation energy 50.7 ± 0.4 kcal/mol   reaction energy +15.7 ± 0.4 kcal/mol  (loss of hydrogen chloride)
3. CC(O)=C=NCl; activation energy 62.7 ± 2.0 kcal/mol   reaction energy +49.2 ± 0.4 kcal/mol  ([1,3] shift of a group)
4. CC(=O)Cl.[C-]#[NH+]; activation energy 62.9 ± 0.4 kcal/mol   reaction energy +19.8 ± 0.4 kcal/mol
5. C=C(Cl)C#N.O; activation energy 78.7 ± 0.4 kcal/mol   reaction energy +15.9 ± 0.4 kcal/mol  (loss of water)
6. N#CC(O)CCl; activation energy 79.5 ± 0.5 kcal/mol   reaction energy +2.2 ± 0.4 kcal/mol
7. C.N#CC(=O)Cl; activation energy 94.8 ± 0.5 kcal/mol   reaction energy +13.7 ± 0.4 kcal/mol  (loss of methane)
CC(O)(C#N)c1cccs1
1. CC([O-])(C#N)C1=[S+]C=CC1; activation energy 72.2 ± 0.7 kcal/mol   reaction energy +69.3 ± 0.7 kcal/mol  ([1,4] hydrogen shift)
2. N#C[C@@]1(O)C[C@@]12C=CCS2; activation energy 90.1 ± 0.7 kcal/mol   reaction energy +28.4 ± 0.7 kcal/mol
3. C.N#CC(=O)c1cccs1; activation energy 92.7 ± 0.7 kcal/mol   reaction energy +9.2 ± 0.7 kcal/mol  (loss of methane)
4. C=C=CC(=S)C(C)(O)C#N; activation energy 104.1 ± 0.7 kcal/mol   reaction energy +45.6 ± 0.7 kcal/mol